Computed reactions, easiest found (gas phase, no zero-point energy; reactants and products apart; closed-shell steps only; from a machine-learned potential)

reactant: CCC1(C)CC=N1
product: C=C/N=C(\C)CC
barrier: 1.57 ± 0.02 eV
reaction energy: -0.27 ± 0.02 eV

reactant: CCC1(C)CC=N1
product: C=C.CC1=NCC1
barrier: 2.59 ± 0.02 eV
reaction energy: +1.12 ± 0.02 eV

reactant: CCC1(C)CC=N1
product: C#N.C=C(C)CC
barrier: 3.09 ± 0.02 eV
reaction energy: +0.10 ± 0.02 eV

reactant: CCC1(C)CC=N1
product: [C-]#[N+]C(C)(C)CC
barrier: 3.35 ± 0.02 eV
reaction energy: -0.37 ± 0.02 eV


reactant: C[C@@H](Cl)[C@@H]1CO1.O=S1N=COO1
product: CC(Cl)C1OCO1.O=[S+]/N=C\[O-]
barrier: 2.13 ± 0.04 eV
reaction energy: -2.04 ± 0.04 eV


reactant: CC(C)[CH+]C(C)C
product: CC[C+](C)C(C)C
barrier: 0.40 ± 0.01 eV
reaction energy: -0.41 ± 0.01 eV

reactant: CC(C)[CH+]C(C)C
product: C[CH+]CCC(C)C
barrier: 0.51 ± 0.01 eV
reaction energy: +0.13 ± 0.01 eV


reactant: CNC/C(CO)=N\OC
product: C=C(CO)NOC.C=N
barrier: 2.66 ± 0.03 eV
reaction energy: +1.22 ± 0.03 eV

reactant: CNC/C(CO)=N\OC
product: CNC/C(=C\O)NOC
barrier: 2.82 ± 0.03 eV
reaction energy: +0.33 ± 0.03 eV

reactant: CNC/C(CO)=N\OC
product: C=O.CNC/C=N/OC
barrier: 3.44 ± 0.09 eV
reaction energy: +0.98 ± 0.03 eV